Computed reactions, easiest found (electronic energies, gas phase; products apart; machine-learned potential, ±0.03 eV)

reaction, reaction energy, barrier (eV)
C[C@@]1(O)N[C@@]2(O)C[C@@]12N -> CC(=O)[C@]1(N)C[C@@]1(N)O | -0.95 | 1.51
C[C@@]1(O)N[C@@]2(O)C[C@@]12N -> C/C(O)=C(/N)CC(=N)O | -1.51 | 1.86
C[C@@]1(O)N[C@@]2(O)C[C@@]12N -> C[C@](N)(O)[C@]1(N)CC1=O | -0.13 | 2.10
C[C@@]1(O)N[C@@]2(O)C[C@@]12N -> CC1=N[C@@]2(O)C[C@@]12N.O | 1.14 | 2.83
CNCC(O)=C=N -> C=C(O)C(=N)NC | -1.46 | 1.99
CNCC(O)=C=N -> C=C(O)C=N.C=N | -0.18 | 2.50
CNCC(O)=C=N -> CNCC1(O)C=N1 | 0.24 | 2.74
CNCC(O)=C=N -> CNCC(=O)C#N.[H][H] | 0.08 | 2.87